Lowest calculated barriers found (gas phase, electronic energies; products apart; closed-shell steps only)

product, barrier, reaction energy (kcal/mol)

Reactions of CP1CCO[C@@H]2C[C@@]21C
C=C1OCCP(C)C1C	64 ± 2	-12 ± 1
CC1=C(C)P(C)CCO1	64 ± 1	-18 ± 1
C=CP(C)[C@@]1(C)C[C@H]1O	73 ± 1	+9 ± 1
C=C1CCOCCP1C	81 ± 1	-5 ± 1


Reactions of CC(=O)/C=C/C(C=O)CF
CC(=O)/C=C/C(=C/O)CF	63 ± 1	+1 ± 1  ([1,3] hydrogen shift)
CC(=O)C/C=C(/C=O)CF	80 ± 1	-3 ± 1  ([1,3] hydrogen shift)


Reactions of CS(=O)(=O)COCOCc1ccccc1
C=S(=O)(O)COCOCc1ccccc1	66 ± 1	+49 ± 1  ([1,3] hydrogen shift)


Reactions of CO[C@@](C)(Cl)[C@@H](C)CN
C=C(OC)C(C)CN.Cl	34 ± 1	+17 ± 1  (loss of hydrogen chloride)
CC(=O)C(C)CN.CCl	66 ± 1	+2 ± 1  (loss of chloromethane)
C=C(C)C(C)(Cl)OC.N	72 ± 1	+14 ± 1  (loss of ammonia)
C=C(Cl)C(C)CN.CO	75 ± 1	+22 ± 1  (loss of methanol)
CNC[C@H](C)[C@@](C)(O)Cl	78 ± 1	-5 ± 1
C=CC(C)(Cl)OC.CN	85 ± 2	+27 ± 1  (loss of methylamine)